[1,3] hydrogen shift: 4 computed examples (gas phase, electronic energies; closed-shell steps only; machine-learned potential)

(barrier, reaction energy; kcal/mol)
- CCC(=O)CC(=O)O → CCC(=O)C=C(O)O: 66.4 ± 0.3, 5.6 ± 0.3
- C=CCC(=S)CN → C=CC/C(S)=C\N: 55.7 ± 0.5, -2.9 ± 0.5
- CC1=C(O)NC(=C=O)C1 → Cc1cc(C=O)[nH]c1O: 62.0 ± 0.6, -36.6 ± 0.6
- C=C=C(C)C(O)(F)C(C)=O → C=C=C(C)C(O)(F)C(=C)O: 75.3 ± 0.7, 12.6 ± 0.7